Isomers by computed energy, kcal/mol (gas phase, no zero-point energy; best shapes found; ±0.5 kcal/mol)

isomer,energy
COC(C)(C)C(=O)CC(C)=O,0.0
C=C(O)CC(=O)C(C)(C)OC,11.2
C=C(O)/C=C(\O)C(C)(C)OC,15.3